[SiH3]C1CO1 with 5 partners: lowest computed barriers found (electronic energies, gas phase; reactants and products apart; closed-shell steps only)

| partner | products | barrier (kcal/mol) | reaction energy (kcal/mol) |
|---|---|---|---|
| 1-methoxybutadiene | COC/C=C\C[SiH2]C1CO1 | 32.9 ± 0.7 | -24.2 ± 0.7 |
| dimethylamine | CN(C)[SiH2]C1CO1.[H][H] | 35.9 ± 0.5 | -9.2 ± 0.5 |
| hydrazine | NN[SiH2]C1CO1.[H][H] | 41.0 ± 0.4 | -7.7 ± 0.4 |
| phosphine | [SiH3]OCC=[PH3] | 47.7 ± 2.0 | -17.7 ± 0.3 |
| trimethylamine | CN(C)C[SiH2]C1CO1.[H][H] | 66.8 ± 0.6 | 7.4 ± 0.6 |